Isomers, calculated energies in kJ/mol (gas phase, no zero-point energy; best shapes found; from a machine-learned potential)

| isomer | energy |
|---|---|
| C/C=C(\C(C)=O)C(C)C | 0 |
| CC1=C(C(C)C)CCO1 | 2 ± 2 |
| C/C=C(/CC=O)C(C)C | 27 ± 2 |

---

| isomer | energy |
|---|---|
| C=NC1=C(C)NSC1(C)Cl | 0 |
| C=C1NSC(C)(Cl)/C1=N/C | 11 ± 3 |
| C=N[C@@]12C[C@@H]1NS[C@]2(C)Cl | 63 ± 3 |
| C/N=C1\[C@@H]2CN2S[C@@]1(C)Cl | 71 ± 3 |

---

| isomer | energy |
|---|---|
| CC1NCP(F)O1 | 0 |
| CC(=O)NCPF | 63 ± 2 |
| C/C(O)=N\CPF | 114 ± 2 |
| CC(=N)OCPF | 140 ± 2 |

---

| isomer | energy |
|---|---|
| C/C(=C\SP)SC(C)(C)N | 0 |
| CC1(P)CSNC(C)(C)S1 | 6 ± 3 |
| CC(C)(N)S[C@@]1(C)P[C@@H]1S | 41 ± 3 |
| CC(C)(N)SC(C)(P)C=S | 52 ± 3 |

---

| isomer | energy |
|---|---|
| CC1=C(N)CCC1F | 0 |
| C[C@@H]1C(=N)CC[C@@H]1F | 5 ± 2 |
| C=C(N)/C(C)=C(\C)F | 75 ± 2 |

---

| isomer | energy |
|---|---|
| CCCPc1ccccc1 | 0 |
| CCCP=C1C=CCC=C1 | 104 ± 3 |
| CCC/P=C1\C=CC=CC1 | 122 ± 3 |
| C1=CC2C=C(C1)PCCC2 | 164 ± 3 |

---

| isomer | energy |
|---|---|
| CC/C(N)=N/C=C/C(C)(C)C | 0 |
| CCC(=N)C(C=N)C(C)(C)C | 19 ± 3 |
| C/C=C(\N)C(C=N)C(C)(C)C | 27 ± 3 |
| CC[C@@]1(N)N=C[C@@H]1C(C)(C)C | 63 ± 3 |
| CC[C@@]1(N)N2C[C@]21C(C)(C)C | 147 ± 3 |
| CC[C@@]12NN1C[C@@H]2C(C)(C)C | 186 ± 3 |

---

| isomer | energy |
|---|---|
| O=C(O)P1CCCC1 | 0 |
| CC1CCP1C(=O)O | 71 ± 2 |
| O[C@@H]1O[C@H]2CCP1C2 | 78 ± 2 |
| O=C1OCCCCP1 | 102 ± 2 |
| C=CCCPC(=O)O | 102 ± 2 |
| C=CCCP=C(O)O | 189 ± 2 |

---

| isomer | energy |
|---|---|
| C/N=C/N(C)C(C)=N | 0 |
| C=C(N)N(C)/C=N/C | 37 ± 2 |
| C=C([NH-])[NH+](C)/C=N/C | 226 ± 2 |

---

| isomer | energy |
|---|---|
| CCCPc1ccco1 | 0 |
| CCCP1[C@@H]2C=CO[C@@H]21 | 71 ± 3 |
| C[C@@H]1CP[C@@]12C=CCO2 | 73 ± 3 |
| CCCP=C=C/C=C\O | 130 ± 3 |
| C1=C[C@H]2CCCP[C@H]1O2 | 199 ± 3 |